[3,3] sigmatropic shift, calculated reaction energy (electronic energies, gas phase; closed-shell steps only; ±0.6 kcal/mol)

(reaction energy; kcal/mol)
C=CC#COCN=C>>C=CC(=C=O)CN=C  -36.7
C=C=NC(C)(C)N=O>>CC(C)=NOCC#N  -35.0
C=CC(N)SC(C)=O>>CC(=S)OC/C=C/N  +8.2
C[C@@H](S)C[C@](C)(N=N)OC=O>>C/C(CC(C)S)=N/NOC=O  +26.2
C#CC(=C=O)SC(=O)Cl>>O=C=C=C=COC(=S)Cl  +28.2
COC1C([SiH2]N)=CCP1C#N>>C=C[C@@]1([SiH2]N)N=C=P[C@H]1OC  +75.3